Calculated reaction energies (gas phase, no zero-point energy; products apart)

# ClC1NCN1

| product | reaction energy (kJ/mol) | kind |
|---|---|---|
| C1=NCN1.Cl | 58 ± 1 | loss of hydrogen chloride |
| C=N.N=CCl | 31 ± 1 | retro-[2+2] cycloaddition |

# CS(=O)NC(=S)NC1CC1

| product | reaction energy (kJ/mol) | kind |
|---|---|---|
| CS(=O)/N=C(/S)NC1CC1 | 20 ± 3 | [1,3] hydrogen shift |
| C[S+](O)N/C([S-])=N/C1CC1 | 125 ± 3 | [1,5] hydrogen shift |
| C[S+](O)/N=C(\[S-])NC1CC1 | 21 ± 3 | [1,3] hydrogen shift |
| CS(=O)N/C(S)=N\C1CC1 | 62 ± 3 | [1,3] hydrogen shift |
| CS(=O)[NH2+]/C([S-])=N/C1CC1 | 126 ± 3 | [1,3] hydrogen shift |
| [CH2-][S+](O)NC(=S)NC1CC1 | 124 ± 3 | [1,3] hydrogen shift |

# CC(=O)C(=C=C=S)/C(C)=N\N

| product | reaction energy (kJ/mol) | kind |
|---|---|---|
| CC(=O)/C(C=C=S)=C(\C)N=N | -9 ± 3 | [1,5] hydrogen shift |
| C/C(C#CC=S)=N/N.C=C=O | 122 ± 3 | loss of ketene |

# CCON(CC)C(C)(F)CC

| product | reaction energy (kJ/mol) | kind |
|---|---|---|
| C=C(CC)N(CC)OCC.F | 75 ± 3 | loss of hydrogen fluoride |
| CC=O.CCNC(C)(F)CC | -108 ± 3 | loss of acetaldehyde |
| C=C(F)N(CC)OCC.CC | 113 ± 3 | loss of ethane |